Computed reactions, easiest found (gas phase, electronic energies; reactants and products apart; closed-shell steps only; from a machine-learned potential, ±0.7 kcal/mol)

reaction, barrier, reaction energy (kcal/mol)
C/N=C/C(F)(F)F.CCO >> CCOC(NC)C(F)(F)F  44.0  -17.4
C/N=C/C(F)(F)F.CCO >> CCON(C)CC(F)(F)F  72.5  13.8
C/N=C/C(F)(F)F.CCO >> CCO/C=N/C.FC(F)F  83.4  -6.5
C/N=C/C1CCC1.CCO >> C1CCC1.CCO/C=N/C  91.8  -1.8
C=NCCN.CCO >> CCOCNCCN  45.0  -12.1
C=NCCC(C)=O.CCO >> CCOCNCCC(C)=O  39.9  -14.6
C=NCCC(C)=O.CCO >> CCON(C)CCC(C)=O  94.7  17.2
C/N=C/OC(F)(F)F.CCO >> CCOC(NC)OC(F)(F)F  47.9  -16.9
C=NCS(C)(=O)=O.CCO >> CCOCNCS(C)(=O)=O  44.0  -15.1
C=NCC(C)=O.CCO >> CCN(CO)CC(C)=O  96.8  -18.7
C=NC.CCO >> CCOCNC  40.6  -15.6
C=NC.CCO >> CCN(C)CO  79.3  -18.7
C=NC.CCO >> CNCC(C)O  87.2  -24.3
C=NC.CCO >> CNCCCO  87.6  -17.3
C=NCS.CCO >> CCOCNCS  42.0  -16.2
C=NCS.CCO >> CCN(CO)CS  74.3  -22.2
C=NCCF.CCO >> CCOCNCCF  40.6  -15.2
C=NCCF.CCO >> CC(O)CNCCF  87.4  -23.3
C/N=C/C(=O)OC.CCO >> CCOC(O)(/C=N/C)OC  39.8  -3.7
C/N=C/C(=O)OC.CCO >> CCOC(NC)C(=O)OC  39.9  -13.7
C/N=C/C(=O)OC.CCO >> C/N=C/C(=O)C(C)O.CO  76.9  5.9
C/N=C/S(C)(=O)=O.CCO >> C/N=C/S(C)(=O)(O)C(C)O  75.7  40.2
C/N=C/S(C)(=O)=O.CCO >> C/N=C/S(C)(=O)(O)CCO  78.4  54.2
C/N=C/S(C)(=O)=O.CCO >> CCOS(C)(=O)(O)/C=N/C  84.8  38.5